Calculated relative energies of isomers, kcal/mol (electronic energies, gas phase; best shapes found; ±0.6 kcal/mol)

CC(=O)OCC[SiH3]  0
CC1([SiH3])OCCO1  27
C=C([SiH3])OCCO  35
CC(=[SiH2])OCCO  57

C=C1C=CC(=N)C=C1C  0
C=C(C)C(C)=C=CC#N  29
CC1=C=CC(=N)C=C1C  52
C#C/C(C)=C(/C)C=C=N  53
CC1=C(C)CC(=N)C#C1  65

CCCC1C=C(F)SS1  0
CCC/C(S)=C/C(F)=S  0
CCCC(=S)CC(F)=S  6
CCC/C=C\C(F)=S=S  17

NN1C[C@H]2CC(=O)[C@H]21  0
CC1=CC(CN=N)O1  6
C=C1O[C@@H]2CN(N)[C@H]12  16